C=C=C with 12 partners: lowest computed barriers found (electronic energies, gas phase; relative to the pair in contact; products in contact; closed-shell steps only; from a machine-learned potential)

| partner | products | barrier (kcal/mol) | reaction energy (kcal/mol) |
|---|---|---|---|
| nitrite | C=C([CH2-])ON=O | 22.9 ± 0.4 | 14.2 ± 0.5 |
| hydroperoxide ion | C#C[CH2-].OO | 1.1 ± 0.2 | -4.0 ± 0.2 |
| cyanomethanide | CC#N.[CH-]=C=C | 9.3 ± 0.4 | 0.1 ± 0.4 |
| methanethiolate | C=C([CH2-])SC | 11.1 ± 0.4 | -0.7 ± 0.4 |
| acetylium | C=C=[O+]C(=C)C | 23.4 ± 0.3 | 6.0 ± 0.2 |
| chloride | C=C([CH2-])Cl | 22.1 ± 0.3 | 21.3 ± 0.3 |
| bromide | C#CC.[Br-] | 56.0 ± 0.3 | -2.0 ± 0.3 |
| acetaldehyde enolate | C=COC(=C)[CH2-] | 14.3 ± 0.3 | 3.4 ± 0.3 |
| dihydrogen phosphate | C=C(C)OP(=O)([O-])O | 23.3 ± 0.6 | -25.7 ± 0.6 |
| borohydride | B.C=C[CH2-] | 23.2 ± 0.3 | 15.6 ± 0.3 |
| methoxide | CO.[CH-]=C=C | 0.3 ± 0.2 | -5.0 ± 0.2 |
| methaniminium | C#CCC[NH3+] | 12.0 ± 0.4 | -25.7 ± 0.3 |